Loss of hydrogen chloride: 6 computed examples (electronic energies, gas phase; products apart; closed-shell steps only; from a machine-learned potential, ±0.02 eV)

(barrier, reaction energy; eV)
CCC(O)(Cl)/C=N/O → C/C=C(O)/C=N/O.Cl: 1.82, 0.53
COC(C)(Cl)CPC → C=C(CPC)OC.Cl: 1.49, 0.98
CCC(Cl)/C(C)=N/C=O → C/C=C/C(C)=N/C=O.Cl: 2.56, 0.62
C/C(F)=C1\SCC1(C)Cl → C=C1CS/C1=C(\C)F.Cl: 2.15, 0.80
CC[C@@](C)(Cl)[C@@H]1NS1 → C/C=C(\C)C1NS1.Cl: 2.33, 0.84
CCC(=O)C(C)(C)Cl → C=C(C)C(=O)CC.Cl: 2.37, 0.75